Isomers by computed energy, eV (electronic energies, gas phase; best shapes found; ±0.019 eV)

| isomer | energy |
|---|---|
| O=S(=O)(O)CBr | 0.00 |
| O=S(O)(O)=CBr | 2.19 |
| O=S1(O)(Br)CO1 | 2.68 |